Easiest reactions found, calculated (gas phase, electronic energies; closed-shell steps only; ±3 kJ/mol)

reaction, barrier, reaction energy (kJ/mol)
CC#C[C@@]1(F)C[C@H]1S>>CC=C=C(F)CC=S  104  -26
CC#C[C@@]1(F)C[C@H]1S>>CC#CC(C)(F)C=S  264  -41
C=C(C)NC(C=O)C(=C)C>>C=C(C)C(C=O)N=C(C)C  269  -8
C=C(C)NC(C=O)C(=C)C>>C=C1COCC(C(=C)C)N1  293  12